Computed reactions, easiest found (gas phase, no zero-point energy; reactants and products apart; closed-shell steps only; machine-learned potential)

reactant: CC1=C(C#N)CC1=O
product: C=C1C(=O)CC1=C=N
reaction energy: 119 ± 2 kJ/mol
barrier: 291 ± 2 kJ/mol

reactant: CC1=C(C#N)CC1=O
product: CC1=C(O)C=C1C#N
reaction energy: 190 ± 2 kJ/mol
barrier: 400 ± 2 kJ/mol

reactant: C#CC1=C(CC=O)COC1C
product: C[C@@H]1OC[C@]23C[C@H]2OC=C=C13
reaction energy: 133 ± 2 kJ/mol
barrier: 167 ± 2 kJ/mol

reactant: C#CC1=C(CC=O)COC1C
product: C#C[C@@]12OCCC1=CO[C@H]2C
reaction energy: 47 ± 2 kJ/mol
barrier: 271 ± 2 kJ/mol

reactant: C#CC1=C(CC=O)COC1C
product: C[C@@H]1OC[C@]23C[C@H](C=C=C12)O3
reaction energy: 196 ± 2 kJ/mol
barrier: 275 ± 3 kJ/mol

reactant: C#CC1=C(CC=O)COC1C
product: C.C#Cc1cocc1CC=O
reaction energy: 18 ± 2 kJ/mol
barrier: 309 ± 2 kJ/mol

reactant: C#CC1=C(CC=O)COC1C
product: C#C[C@@]12C[C@@H]1OC[C@H]2CC=O
reaction energy: 58 ± 2 kJ/mol
barrier: 342 ± 2 kJ/mol

reactant: C#CC1=C(CC=O)COC1C
product: C=C=C1C(CC=O)=COC1C
reaction energy: -20 ± 2 kJ/mol
barrier: 361 ± 2 kJ/mol

reactant: C=CC(N)(CC)NCC
product: C/C=C(/N)CC.CC=N
reaction energy: 38 ± 3 kJ/mol
barrier: 192 ± 3 kJ/mol

reactant: C=CC(N)(CC)NCC
product: C=C.CC/N=C(\N)CC
reaction energy: 35 ± 3 kJ/mol
barrier: 315 ± 3 kJ/mol

reactant: C=CC(N)(CC)NCC
product: CCN1[C@@H](C)[C@@]1(N)CC
reaction energy: 23 ± 3 kJ/mol
barrier: 328 ± 9 kJ/mol

reactant: C=CC(N)(CC)NCC
product: CC[C@@]1(N)N[C@@H](C)[C@H]1C
reaction energy: -17 ± 3 kJ/mol
barrier: 401 ± 3 kJ/mol

reactant: CN1C2CN(C2)C1N
product: CNC1CN(C=N)C1
reaction energy: -43 ± 2 kJ/mol
barrier: 228 ± 2 kJ/mol

reactant: CN1C2CN(C2)C1N
product: C=[N+]1[CH-]CN(C)C1N
reaction energy: 44 ± 2 kJ/mol
barrier: 245 ± 9 kJ/mol

reactant: CN1C2CN(C2)C1N
product: CN(C=N)C1CNC1
reaction energy: -36 ± 2 kJ/mol
barrier: 272 ± 2 kJ/mol

reactant: CN1C2CN(C2)C1N
product: CN1[C]CN(C)C1N
reaction energy: 21 ± 2 kJ/mol
barrier: 306 ± 2 kJ/mol

reactant: CC/C=C(/F)N(C)C
product: CCC#CN(C)C.F
reaction energy: 123 ± 2 kJ/mol
barrier: 220 ± 2 kJ/mol

reactant: CC(C)/C=N/C(C)O
product: CC(C)C=N.CC=O
reaction energy: 61 ± 2 kJ/mol
barrier: 188 ± 2 kJ/mol

reactant: CC(C)/C=N/C(C)O
product: C/C=N/C(O)C(C)C
reaction energy: -1 ± 2 kJ/mol
barrier: 257 ± 2 kJ/mol

reactant: CC(C)/C=N/C(C)O
product: C/C=N/C=C(C)C.O
reaction energy: 44 ± 2 kJ/mol
barrier: 300 ± 2 kJ/mol

reactant: CC(C)/C=N/C(C)O
product: C=C/N=C/C(C)C.O
reaction energy: 65 ± 2 kJ/mol
barrier: 301 ± 2 kJ/mol

reactant: CC(C)/C=N/C(C)O
product: CC(C)=CNC(C)O
reaction energy: 4 ± 2 kJ/mol
barrier: 305 ± 2 kJ/mol

reactant: CC(C)/C=N/C(C)O
product: CC(C)CN1OC1C
reaction energy: 181 ± 2 kJ/mol
barrier: 380 ± 2 kJ/mol

reactant: C=C1CC2ON12.S=C=CN1CO1
product: C(=C1\OC2CC(=N2)CS1)/N1CO1
reaction energy: -255 ± 4 kJ/mol
barrier: 69 ± 9 kJ/mol

reactant: NN=C=C=C=CCCl
product: C=CC#C/C(Cl)=N/N
reaction energy: -94 ± 2 kJ/mol
barrier: 138 ± 2 kJ/mol

reactant: NN=C=C=C=CCCl
product: C=C=C=C=C=NN.Cl
reaction energy: 102 ± 2 kJ/mol
barrier: 214 ± 3 kJ/mol

reactant: NN=C=C=C=CCCl
product: N/N=C/C#C/C=C/Cl
reaction energy: -77 ± 2 kJ/mol
barrier: 232 ± 2 kJ/mol